Computed reactions, easiest found (electronic energies, gas phase; reactants and products apart; from a machine-learned potential)

Start: NCc1ccc(F)cc1.NO
→ F.NCc1ccc([NH2+][O-])cc1: energy change 15 ± 1 kcal/mol, Ea = 38 ± 1 kcal/mol
→ NCC1=CC=C(F)C(NO)C1: energy change 12 ± 1 kcal/mol, Ea = 62 ± 2 kcal/mol  (addition)
→ NCC1=CC=C(F)CC1NO: energy change 13 ± 1 kcal/mol, Ea = 65 ± 1 kcal/mol  (addition)
→ NCC1=C[C@H](NO)[C@@H](F)C=C1: energy change 13 ± 1 kcal/mol, Ea = 73 ± 1 kcal/mol  (addition)

* * *

Start: COC1CCC(=N)P1
→ CO.N=C1CCC=P1: energy change 11 ± 1 kcal/mol, Ea = 45 ± 1 kcal/mol  (loss of methanol)
→ CO[C@H]1CC[C@H]2NP21: energy change 1 ± 1 kcal/mol, Ea = 57 ± 2 kcal/mol
→ CO[C@H]1CC[C@@H]2NP21: energy change 0 ± 1 kcal/mol, Ea = 58 ± 2 kcal/mol
→ CO.N=C1CC=CP1: energy change 14 ± 1 kcal/mol, Ea = 70 ± 1 kcal/mol  (loss of methanol)
→ CO/C=C\CC(N)=P: energy change 12 ± 1 kcal/mol, Ea = 76 ± 2 kcal/mol
→ COC(P)CCC#N: energy change 0 ± 1 kcal/mol, Ea = 77 ± 1 kcal/mol
→ CCC(OC)PC#N: energy change -2 ± 1 kcal/mol, Ea = 95 ± 1 kcal/mol

* * *

Start: O=C/C=C/c1ccncc1.[SiH4]
→ [SiH3]O/C=C\Cc1ccncc1: energy change -39 ± 1 kcal/mol, Ea = 28 ± 1 kcal/mol  (addition)
→ O/C=C\C([SiH3])c1ccncc1: energy change -17 ± 1 kcal/mol, Ea = 37 ± 1 kcal/mol  (addition)
→ O=C/C=C/C1([SiH3])C=CNC=C1: energy change 4 ± 1 kcal/mol, Ea = 61 ± 1 kcal/mol  (addition)
→ O=CCC([SiH3])c1ccncc1: energy change -24 ± 1 kcal/mol, Ea = 62 ± 1 kcal/mol  (addition)